Computed reactant, transition state and product (electronic energies, gas phase; machine-learned potential, ±0.7 kcal/mol)

C=CN1S[C@]2(CO2)C[C@H]1CN → C=CN1S[C@@H](C=O)C[C@H]1CN

Reactant (Å):
C 1.932 2.363 -1.639
C 0.916 2.021 -0.841
N 0.756 0.809 -0.172
S 1.845 -0.448 -0.668
C 0.975 -1.632 0.346
C 1.262 -3.054 0.216
O 1.682 -2.312 1.374
C -0.372 -1.045 0.727
C -0.590 0.214 -0.099
C -1.605 1.161 0.539
N -2.926 0.583 0.743
H 2.727 1.679 -1.897
H 1.982 3.367 -2.030
H 0.145 2.741 -0.607
H 2.067 -3.379 -0.433
H 0.471 -3.774 0.391
H -0.318 -0.780 1.785
H -1.167 -1.776 0.588
H -0.929 -0.058 -1.109
H -1.733 2.045 -0.084
H -1.215 1.495 1.502
H -2.885 -0.210 1.368
H -3.315 0.256 -0.131

Transition state (Å), 41.1 kcal/mol above it:
C 1.666 2.028 -2.323
C 0.730 1.846 -1.387
N 0.709 0.851 -0.397
S 1.850 -0.414 -0.568
C 0.953 -1.542 0.239
C 1.311 -2.960 0.528
O 0.929 -3.356 1.714
C -0.265 -0.939 0.836
C -0.603 0.293 0.007
C -1.421 1.322 0.787
N -2.713 0.844 1.241
H 2.513 1.369 -2.445
H 1.590 2.877 -2.981
H -0.098 2.533 -1.298
H 2.367 -3.153 0.234
H 0.739 -3.410 -0.354
H -0.011 -0.669 1.867
H -1.046 -1.697 0.896
H -1.156 -0.012 -0.894
H -1.589 2.209 0.177
H -0.836 1.635 1.652
H -2.619 0.058 1.870
H -3.293 0.548 0.467

Product (Å), at -22.1 kcal/mol:
C 1.167 0.930 -2.951
C 0.277 1.163 -1.987
N 0.468 1.046 -0.594
S 1.821 0.161 -0.068
C 0.833 -1.385 -0.109
C 1.534 -2.460 0.676
O 1.123 -2.921 1.713
C -0.522 -0.951 0.436
C -0.700 0.568 0.175
C -0.842 1.377 1.464
N -1.998 1.048 2.280
H 2.163 0.572 -2.737
H 0.895 1.132 -3.974
H -0.708 1.542 -2.232
H 2.487 -2.813 0.243
H 0.781 -1.698 -1.155
H -0.541 -1.161 1.506
H -1.318 -1.534 -0.025
H -1.582 0.747 -0.443
H -0.893 2.432 1.196
H 0.059 1.241 2.063
H -1.945 0.106 2.640
H -2.856 1.121 1.751

Changing bonds at start, saddle and product (Å; atoms numbered as listed): C5–O7 1.42, 2.34, 2.40; C6–H16 1.08, 1.14, 2.12; C5–H16 2.20, 1.97, 1.09


CC(C)(N)C(=O)NN → CC1(C)NC1(O)NN

Reactant (Å):
C 1.065 -0.413 1.466
C 0.729 -0.066 0.017
C 0.929 1.422 -0.227
N 1.652 -0.797 -0.847
C -0.710 -0.551 -0.224
O -0.960 -1.739 -0.352
N -1.691 0.385 -0.242
N -3.029 0.041 -0.493
H 2.092 -0.122 1.673
H 0.962 -1.486 1.625
H 0.398 0.106 2.155
H 0.357 2.031 0.473
H 0.655 1.702 -1.246
H 1.983 1.654 -0.087
H 1.417 -1.783 -0.798
H 1.505 -0.523 -1.811
H -1.483 1.363 -0.296
H -3.361 -0.484 0.308
H -3.027 -0.622 -1.261

Transition state (Å), 59.7 kcal/mol above it:
C 1.261 -0.333 1.562
C 0.754 0.042 0.177
C 0.904 1.535 -0.068
N 1.333 -0.825 -0.833
C -0.627 -0.458 -0.068
O -0.839 -1.762 -0.029
N -1.660 0.293 -0.406
N -2.814 -0.183 -1.061
H 2.324 -0.101 1.603
H 1.143 -1.401 1.731
H 0.739 0.213 2.350
H 0.371 2.138 0.674
H 0.561 1.808 -1.067
H 1.961 1.783 -0.004
H 0.087 -2.039 -0.322
H 1.335 -0.331 -1.724
H -1.568 1.292 -0.376
H -3.272 -0.833 -0.437
H -2.509 -0.720 -1.865

Product (Å), at 36.6 kcal/mol:
C 1.439 -0.345 1.533
C 0.652 0.202 0.375
C 0.805 1.689 0.183
N 0.664 -0.665 -0.853
C -0.571 -0.499 -0.065
O -0.978 -1.681 0.539
N -1.703 0.216 -0.520
N -2.385 -0.379 -1.620
H 2.502 -0.156 1.380
H 1.290 -1.415 1.643
H 1.131 0.140 2.459
H 0.352 2.236 1.011
H 0.359 2.041 -0.747
H 1.865 1.946 0.153
H -0.360 -2.353 0.244
H 0.634 -0.076 -1.679
H -1.481 1.168 -0.758
H -3.006 -1.076 -1.233
H -1.725 -0.874 -2.213

Changing bonds at start, saddle and product (Å; atoms numbered as listed): N4–H15 1.01, 1.81, 2.26; N4–C5 2.46, 2.14, 1.47; O6–H15 2.42, 1.01, 0.96